Loss of isocyanic acid: 6 computed examples (electronic energies, gas phase; products apart; closed-shell steps only; ±3 kJ/mol)

reaction energy in kJ/mol
- CCCC(F)(C=S)C(N)=O → CCC/C(F)=C/S.N=C=O: +66
- C=CCOC/C=C\C(N)=O → C=CCOCC=C.N=C=O: +74
- C=CC(OC/C=C\C(F)F)C(N)=O → C/C=C/OC/C=C\C(F)F.N=C=O: +55
- C=CCOC(C=C)C(N)=O → C=CCO/C=C/C.N=C=O: +56
- C=CC(OC/C=C\C(F)F)C(N)=O → C=CCOC/C=C\C(F)F.N=C=O: +77
- COC#CC(N)=O → C#COC.N=C=O: +71